Computed reactions and their energies (gas phase, no zero-point energy; reactants and products apart; closed-shell steps only; from a machine-learned potential, ±0.8 kcal/mol)

reactant: CCC(N)C#[C:1]/[C:2](=N\C)[NH2:3]
product: CCC(N)C#[CH:1].CN=[C:2]=[NH:3]
bonds: broken C1–C2, N3–H4; formed C1–H4
reaction energy: +26 kcal/mol

reactant: CC=[C:1]=C(/C=C\[OH:2])CC
product: C/C=[CH:1]\C(=C/C=[O:2])CC
bonds: broken O2–H3; formed C1–H3
reaction energy: -17 kcal/mol

reactant: CCC(/C=C\O)=[C:2]=C[CH3:1]
product: CCC(/C=C\O)=[CH:2]/C=[CH2:1]
bonds: broken C1–H3; formed C2–H3
reaction energy: -11 kcal/mol

reactant: C/C(=C1\CP1)[OH:3].CCCO[CH:1]=[O:2]
product: CCCO[CH:1]([OH:2])[O:3]/C(C)=C1/CP1
bonds: broken O3–H4; formed C1–O3, O2–H4
reaction energy: +4 kcal/mol

reactant: C/C(O)=C1\C[PH:3]1.CCCO[CH:1]=[O:2]
product: CCCO[CH2:1][O:2][P:3]1C/C1=C(\C)O
bonds: broken P3–H4; formed C1–H4, O2–P3
reaction energy: -6 kcal/mol

reactant: C/C([OH:3])=[C:4]1\CP1.CCCO[CH:1]=[O:2]
product: CCCO[CH2:1][O:2][C:4]1(C(C)=[O:3])CP1
bonds: broken O3–H5; formed C1–H5, O2–C4
reaction energy: -5 kcal/mol

reactant: CS/C=C\O[CH:1](C=[CH2:2])[CH2:3]C#[CH:4]
product: CS/C=C\O/[CH:1]=C/[CH2:2][CH:4]=C=[CH2:3]
bonds: broken C1–C3; formed C2–C4
reaction energy: -1 kcal/mol

reactant: C#CC[CH:3](C=[CH2:4])[O:2]/C=[CH:1]\SC
product: C#CC/[CH:3]=C\[CH2:4][CH:1](C=[O:2])SC
bonds: broken O2–C3; formed C1–C4
reaction energy: -17 kcal/mol

reactant: C#C[CH2:3]C(O/C=C\SC)[CH:1]=[CH2:2]
product: C#C[C@@H:3]1[C@@H](O/C=C\SC)[C@H:1]1[CH3:2]
bonds: broken C3–H4; formed C1–C3, C2–H4
reaction energy: +6 kcal/mol